Computed reactant, transition state and product (electronic energies, gas phase; machine-learned potential, ±0.015 eV)

C=NCF.[NH4+] → C=[NH+]CF.N (hydrogen transfer between molecules)

Reactant (Å):
C 0.6 0.6 1.5
N 0.3 -0.1 0.4
C 1.1 -1.3 0.2
F 1.9 -1.6 1.2
H 0.0 1.5 1.7
H 1.3 0.2 2.2
H 1.6 -1.2 -0.7
H 0.3 -2.1 0.1
N -1.5 0.9 -1.3
H -1.5 2.0 -1.2
H -0.7 0.5 -0.6
H -2.4 0.6 -1.1
H -1.2 0.7 -2.3

Transition state (Å), 0.03 eV above it:
C 0.5 0.6 1.5
N 0.3 -0.0 0.4
C 1.0 -1.3 0.1
F 1.9 -1.6 1.1
H -0.0 1.5 1.7
H 1.2 0.2 2.2
H 1.6 -1.2 -0.8
H 0.3 -2.1 0.0
N -1.4 0.9 -1.3
H -1.5 1.9 -1.2
H -0.6 0.4 -0.5
H -2.3 0.5 -1.1
H -1.2 0.7 -2.2

Product (Å), at -0.05 eV:
C 0.5 0.6 1.5
N 0.4 -0.1 0.4
C 1.0 -1.3 0.1
F 1.9 -1.6 1.1
H -0.0 1.5 1.7
H 1.3 0.2 2.2
H 1.6 -1.2 -0.8
H 0.3 -2.1 0.0
N -1.5 0.9 -1.3
H -1.6 2.0 -1.3
H -0.4 0.3 -0.3
H -2.4 0.6 -1.2
H -1.2 0.8 -2.3

Changing bonds at start, saddle and product (Å; atoms numbered as listed): N9-H11 1.11, 1.27, 1.65; N2-H11 1.59, 1.32, 1.09